[1,2] hydrogen shift: 6 computed examples (gas phase, no zero-point energy; closed-shell steps only)

reaction energy in eV
- CSCCl → C[SH+][CH-]Cl: 2.52 ± 0.01
- CC1(C)C=NOCCO1 → CC1(C)[C]NOCCO1: 1.40 ± 0.03
- CC[C@@H](NC)[C@H](F)S → CC[C-]([NH2+]C)C(F)S: 2.07 ± 0.02
- C=C1CC(C)(Cl)CO/C1=N/C → C=[NH+][C-]1OCC(C)(Cl)CC1=C: 1.34 ± 0.03
- FC1=CSCC1 → FC1[C]SCC1: 1.73 ± 0.02
- CN1C=COC1F → CN1[C]COC1F: 1.02 ± 0.02